Calculated start, saddle point and product (gas phase, no zero-point energy; machine-learned potential, ±0.6 kcal/mol)

CC(=O)C(=O)CC(F)F → CC1(O)O/C1=C/C(F)F

Reactant (Å):
C 1.56 0.14 -0.19
C 0.38 -0.34 0.63
O 0.32 -0.23 1.83
C -0.75 -1.04 -0.13
O -0.51 -1.55 -1.20
C -2.08 -1.08 0.55
C 1.30 1.54 -0.69
F 1.22 2.41 0.35
F 0.11 1.60 -1.34
H 1.69 -0.51 -1.06
H 2.45 0.15 0.43
H -2.44 -0.06 0.72
H -2.79 -1.63 -0.06
H -1.98 -1.54 1.53
H 2.07 1.91 -1.37

Transition state (Å), 52.4 kcal/mol above it:
C 1.55 0.26 0.05
C 0.54 -0.31 0.87
O 0.54 -0.76 2.01
C -0.62 -0.82 0.02
O -0.24 -1.24 -1.10
C -2.00 -0.97 0.48
C 1.25 1.47 -0.76
F 1.28 2.61 0.00
F -0.02 1.43 -1.29
H 0.78 -0.90 -1.07
H 2.53 0.30 0.50
H -2.41 0.03 0.62
H -2.60 -1.54 -0.22
H -1.97 -1.44 1.46
H 1.94 1.64 -1.58

Product (Å), at 33.3 kcal/mol:
C 1.52 0.57 0.44
C 0.64 -0.41 0.39
O 0.47 -1.64 0.91
C -0.52 -1.10 -0.08
O -0.54 -1.72 -1.29
C -1.89 -0.86 0.45
C 1.32 1.82 -0.34
F 1.15 2.88 0.50
F 0.19 1.74 -1.10
H 0.34 -1.71 -1.67
H 2.40 0.50 1.06
H -2.41 -0.16 -0.20
H -2.44 -1.80 0.47
H -1.84 -0.45 1.45
H 2.15 2.07 -1.00

Changing bonds at start, saddle and product (Å; atoms numbered as listed): C1–H10 1.09, 1.79, 3.32; O3–C4 2.38, 2.31, 1.51; O5–H10 2.44, 1.07, 0.96


NOC1(F)COC1=S → C=C(F)ON.O=C=S (retro-[2+2] cycloaddition)

Reactant (Å):
N -1.79 0.32 -0.71
O -0.43 0.05 -1.12
C 0.24 -0.41 -0.02
F -0.18 -1.67 0.30
C 0.38 0.53 1.18
O 1.82 0.61 0.89
C 1.75 -0.25 -0.15
S 2.91 -0.83 -1.09
H -2.31 -0.47 -1.07
H -2.03 1.11 -1.30
H 0.21 0.07 2.15
H -0.09 1.49 1.08

Transition state (Å), 43.1 kcal/mol above it:
N 0.85 1.26 1.31
O -0.37 0.63 0.88
C -0.06 -0.41 0.02
F 0.48 -1.45 0.74
C 0.78 -0.07 -1.13
O -1.44 -0.77 -1.85
C -1.39 -0.88 -0.62
S -2.64 -1.49 0.31
H 0.97 0.92 2.26
H 0.58 2.23 1.39
H 0.76 0.93 -1.52
H 1.34 -0.85 -1.62

Product (Å), at -21.0 kcal/mol:
N 0.70 1.47 1.55
O 0.04 0.73 0.49
C 0.79 -0.34 0.18
F 1.02 -1.14 1.22
C 1.19 -0.64 -1.05
O -2.30 0.21 -1.72
C -2.39 -0.67 -0.98
S -2.51 -1.87 0.01
H 0.05 1.39 2.33
H 0.62 2.43 1.22
H 1.00 0.06 -1.84
H 1.67 -1.59 -1.24

Bond lengths, start to saddle to product (Å; atoms in order): C3–C7 1.53, 1.55, 3.41; C5–O6 1.47, 2.43, 3.66